Calculated start, saddle point and product (gas phase, no zero-point energy; from a machine-learned potential, ±0.5 kcal/mol)

C/C(=C1\CCO1)C1(C)CC1 → CC(=C=CCO)C1(C)CC1

24
reactant, positions in Å
C -1.3 -0.7 -1.4
C -0.3 -0.2 -0.3
C -0.8 -0.0 0.9
C -2.1 -0.2 1.7
C -1.3 0.3 2.9
O -0.1 0.4 2.0
C 1.1 0.0 -0.7
C 1.9 -1.2 -1.0
C 1.8 1.2 -0.2
C 1.3 1.2 -1.6
H -2.3 -0.9 -1.0
H -1.0 -1.7 -1.7
H -1.3 -0.1 -2.2
H -2.9 0.5 1.3
H -2.5 -1.2 1.8
H -1.5 1.3 3.2
H -1.1 -0.4 3.7
H 2.9 -1.0 -1.3
H 1.4 -1.9 -1.7
H 2.0 -1.8 -0.0
H 2.8 1.1 0.0
H 1.2 1.9 0.5
H 0.5 1.8 -1.9
H 2.1 1.1 -2.4

24
transition state, 93 kcal/mol above the reactant
C -1.4 -0.3 -1.5
C -0.5 -0.2 -0.4
C -0.9 -0.3 0.9
C -2.0 -0.6 1.8
C -1.4 0.4 2.7
O -0.1 -0.2 2.1
C 1.0 -0.0 -0.7
C 1.7 -1.3 -1.0
C 1.8 1.1 0.0
C 1.4 1.2 -1.4
H -2.4 -0.4 -1.2
H -1.2 -1.1 -2.2
H -1.4 0.6 -2.1
H -3.1 -0.6 1.5
H -0.6 -1.2 2.3
H -1.4 1.4 2.4
H -1.4 0.2 3.8
H 2.7 -1.1 -1.3
H 1.2 -1.8 -1.8
H 1.7 -2.0 -0.1
H 2.8 0.8 0.2
H 1.3 1.7 0.7
H 0.6 2.0 -1.7
H 2.2 1.1 -2.2

24
product, 6 kcal/mol relative to the reactant
C -1.4 0.3 -1.7
C -0.6 -0.2 -0.5
C -1.0 -0.1 0.8
C -1.5 0.1 2.0
C -1.2 1.4 2.7
O -0.6 2.4 2.0
C 0.8 -0.7 -0.7
C 0.9 -1.9 -1.7
C 1.8 -0.6 0.4
C 1.9 0.3 -0.8
H -2.3 0.7 -1.4
H -1.6 -0.6 -2.3
H -0.8 0.9 -2.3
H -2.0 -0.7 2.5
H -0.3 2.0 1.2
H -2.2 1.8 3.1
H -0.7 1.1 3.6
H 1.9 -2.2 -1.8
H 0.5 -1.6 -2.7
H 0.3 -2.7 -1.3
H 2.6 -1.4 0.4
H 1.5 -0.2 1.3
H 1.7 1.4 -0.6
H 2.7 0.2 -1.5

Changing bonds at start, saddle and product (Å; atoms numbered as listed): C3–O6 1.39, 1.54, 2.79; C4–H15 1.09, 1.62, 2.37; O6–H15 2.88, 1.16, 0.96


CCC=[OH+] → CC1C[OH+]1

11
reactant, positions in Å
C -0.1 0.7 -0.8
C 0.7 -0.2 0.0
O -0.5 0.3 -1.9
C -0.2 -0.7 1.2
H -0.4 1.6 -0.4
H 1.5 0.4 0.5
H 1.1 -1.0 -0.6
H -1.1 1.0 -2.4
H 0.4 -1.4 1.8
H -0.6 0.1 1.8
H -1.0 -1.3 0.8

11
transition state, 33 kcal/mol above the reactant
C 0.0 0.9 -0.5
C 0.4 -0.3 0.2
O -0.4 0.4 -1.7
C -0.2 -0.9 1.3
H -0.8 1.4 0.0
H 0.9 1.6 -0.5
H 1.2 -0.9 -0.4
H 0.2 0.7 -2.5
H 0.3 -1.7 1.8
H -0.7 -0.2 1.9
H -1.0 -1.4 0.7

11
product, 18 kcal/mol relative to the reactant
C 0.3 1.2 -0.1
C 0.4 -0.3 -0.1
O -0.5 0.5 -1.1
C -0.4 -1.1 0.8
H -0.3 1.7 0.6
H 1.2 1.7 -0.5
H 1.2 -0.7 -0.6
H -0.1 0.5 -2.0
H 0.2 -1.4 1.7
H -1.3 -0.6 1.2
H -0.7 -2.0 0.4

Changing bonds at start, saddle and product (Å; atoms numbered as listed): C2–H6 1.09, 2.11, 2.21; C1–H6 2.06, 1.09, 1.08; C2–O3 2.35, 2.23, 1.56